Isomers by computed energy, eV (gas phase, electronic energies; best shapes found; machine-learned potential, ±0.02 eV)

C/C=C(\C)C(Br)CC < CC/C=C(/C)C(C)Br < C/C=C(\C)C(C)CBr < CC[C@]1(C)CC[C@H]1Br
0.00, 0.05, 0.10, 0.20

CC/C(=C/COC=O)CF < CC/C(=C/OCC=O)CF < CC[C@@](C=O)(CF)[C@@H]1CO1 < CC[C@]1(CF)[C@H]2OC[C@@H]1O2
0.00, 0.90, 1.04, 1.24

C#CC(=C)/C(F)=C(\C)CS < FC1=C(CS)CCC2=C1C2 < C=C(CS)/C(F)=C1/CC1=C
0.00, 0.45, 0.47

CC(=N)C(O)=C(C)C < C=C(C)/C(O)=C(/C)N < C/C(N)=C1\OC1(C)C < C=C(C)[C-](O)C(=C)[NH3+]
0.00, 0.40, 1.20, 2.83